Computed activation energies (electronic energies, gas phase; relative to separate molecules; closed-shell steps only)

CCC(O)CP.FC1C=NOC1
1. CC[C@@H](CP)O[C@H]1NOC[C@@H]1F; activation energy 51 ± 1 kcal/mol  (addition)
2. CC[C@@H](CP)O[C@H]1NOC[C@H]1F; activation energy 52 ± 1 kcal/mol  (addition)

---

C=C=C[C@@H]1C[C@@]1(CC)OC=N
1. C=C/C=C\C/C(=C/C)OC=N; activation energy 39 ± 1 kcal/mol

---

CC1=C[C@@]2(S)C[C@@]12C
1. CC1=C(C)CC(S)=C1; activation energy 22 ± 2 kcal/mol  (ring opening)
2. CC1=C(C)CC(=S)C1; activation energy 43 ± 1 kcal/mol

---

C/C(=C\N)N(C#CN)C=N
1. C=C1C(N)/C(=C\N)N1C=N; activation energy 50 ± 1 kcal/mol
2. CC1=NC(C=N)=C(N)C1N; activation energy 53 ± 1 kcal/mol
3. C/C(=C\N)N([C]C=N)C=N; activation energy 74 ± 1 kcal/mol  ([1,2] hydrogen shift)